Isomers by computed energy, kcal/mol (gas phase, no zero-point energy; best shapes found; ±0.6 kcal/mol)

CS(=O)Cc1ccc(C#N)cc1  0
C[S+](O)[CH-]c1ccc(C#N)cc1  24
[CH2-][S+](O)Cc1ccc(C#N)cc1  29

CC(=O)ONC(N)=O  0
CC(=O)NC(=O)NO  1
CC(=O)O/N=C(\N)O  9
CC(=O)ONC(=N)O  14
CC1(O)ON=C(N)O1  14
CC1(O)ONC(=N)O1  22
C=C(O)ONC(N)=O  25
CC(=O)O/N=C(/[NH3+])[O-]  29
C=C1ONC(N)(O)O1  35

CC=C=NC(=O)NO  0
CC#CNC(=O)NO  8
CC#C/N=C(\[O-])[NH2+]O  26
CC=C=[NH+]/C([O-])=N/O  33
CC#C[NH2+]/C([O-])=N/O  44

C[Si](C)(C)NC(=O)Nc1ccco1  0
C[Si](C)(C)NC(=O)/N=C\C=C/C=O  21
C[Si](C)(C)[NH2+]/C([O-])=N/c1ccco1  29

COC[SiH2]NC(=O)F  0
COC(OC=N)[SiH2]F  3
CO[C@@H]1O[C@@H](F)N[SiH2]1  20
COC(O)[SiH2]/N=C/F  29
CO/C=[SiH]/NC(O)F  51

CC(N)(O)C=S  0
C/C(N)=C/SO  7
CC1(O)CSN1  12
C[C@@]1(O)N[C@H]1S  15